Computed barriers and reaction energies (electronic energies, gas phase; relative to separate molecules; products apart, ions in contact; from a machine-learned potential, ±3 kJ/mol)

CSC(F)[CH:2]=[CH2:1].O[NH:3]C(Cl)=[S:4] → CS[C@@H](F)[C@H:2]([CH3:1])[S:4]/C(Cl)=[N:3]\O (addition): broken N3–H5; formed C1–H5, C2–S4; ΔE = -85 kJ/mol; Ea = 143 kJ/mol

CS[CH:2](F)C=[CH2:1].ON[C:3](Cl)=[S:4] → CS/[C:2](F)=C\[CH2:1][S:4][CH:3](Cl)NO (addition): broken C2–H5; formed C1–S4, H5–C3; ΔE = -41 kJ/mol; Ea = 156 kJ/mol

C[S:3]C(F)[CH:2]=[CH2:1].O[NH:4]C(=S)Cl → C[S+:3]1C(F)[CH:2]1[CH3:1].O/[N:4]=C(\[S-])Cl (exchange): broken N4–H5; formed C1–H5, C2–S3; ΔE = 98 kJ/mol; Ea = 178 kJ/mol

C[S:4][CH:3](F)[CH:2]=[CH2:1].S=C(Cl)N[OH:5] → C[S:4][C@H:2]([CH3:1])[C@@H:3](F)[O:5]NC(=S)Cl (two become one): broken C3–S4, O5–H6; formed C1–H6, C2–S4, C3–O5; ΔE = -85 kJ/mol; Ea = 187 kJ/mol

CSC(F)[CH:2]=[CH2:1].O[NH:3]C(=S)Cl → CSC(F)[CH2:2][CH2:1][N:3](O)C(=S)Cl (addition): broken N3–H4; formed C1–N3, C2–H4; ΔE = -100 kJ/mol; Ea = 270 kJ/mol

---

N[CH:2](C(CO)=[CH2:1])[S:3][CH3:4] → N/[CH:2]=C(\CO)[CH3:1].[S:3]=[CH2:4] (fragmentation): broken C2–S3, C4–H5; formed C1–H5; ΔE = 98 kJ/mol; Ea = 159 kJ/mol

N[CH:2](C(CO)=[CH2:1])[S:3][CH3:4] → N/[CH:2]=C(/CO)[CH3:1].[S:3]=[CH2:4] (fragmentation): broken C2–S3, C4–H5; formed C1–H5; ΔE = 91 kJ/mol; Ea = 165 kJ/mol

C=C(CO)[CH:1]([NH2:2])[S:3]C → C=C(CO)[CH:1]=[NH:2].C[SH:3] (loss of methanethiol): broken C1–S3, N2–H4; formed S3–H4; ΔE = 58 kJ/mol; Ea = 199 kJ/mol

NC(S[CH3:3])[C:2](CO)=[CH2:1] → N[C@@H]1S[CH2:3][C@@:2]1(CO)[CH3:1] (rearrangement): broken C3–H4; formed C1–H4, C2–C3; ΔE = -32 kJ/mol; Ea = 386 kJ/mol

C=[C:1](C(N)SC)[CH2:2][OH:3] → C=[CH:1]C(N)SC.[CH2:2]=[O:3] (loss of formaldehyde): broken C1–C2, O3–H4; formed C1–H4; ΔE = 85 kJ/mol; Ea = 396 kJ/mol

---

C=CCC#CC[SiH:1]([OH:2])[CH2:3][F:4] → C=CCC#CC[SiH:1]([CH2:3][OH:2])[F:4] (rearrangement): broken Si1–O2, C3–F4; formed Si1–F4, O2–C3; ΔE = -46 kJ/mol; Ea = 229 kJ/mol

C=CC[C:1]#C[CH2:2][SiH:3](O)[CH2:4]F → C=CC[CH:1]=C=[CH2:2].O/[SiH:3]=[CH:4]\F (fragmentation): broken C2–Si3, C4–H5; formed C1–H5; ΔE = 258 kJ/mol; Ea = 285 kJ/mol

O[SiH](CF)C[C:4]#[C:3][CH2:2]C=[CH2:1] → O[SiH](CF)C[C:4]1=[CH:3][CH:2]=C[CH2:1]1 (rearrangement): broken C2–H5; formed C1–C4, C3–H5; ΔE = -134 kJ/mol; Ea = 297 kJ/mol

O[SiH:3](CF)CC#CC[CH:2]=[CH2:1] → O[Si:3]1(CF)CC#CC[CH2:2][CH2:1]1 (rearrangement): broken Si3–H4; formed C1–Si3, C2–H4; ΔE = -63 kJ/mol; Ea = 400 kJ/mol